Loss of formaldehyde: 13 computed examples (gas phase, electronic energies; products apart; closed-shell steps only)

reaction energy, barrier in kJ/mol
C=C[C@@H](CO)C[C@H](C)CC → C=CCCC(C)CC.C=O: 81 ± 2, 391 ± 2
COC1C=C(C)C=C1F → C=O.CC1=CC=C(F)C1: 21 ± 3, 210 ± 3
C=C[C@@H](CO)C[C@H](C)CC → C/C=C/CC(C)CC.C=O: 68 ± 2, 186 ± 2
COC(=O)C1=C(F)CC1 → C=O.O=C=C1CCC1F: 154 ± 3, 284 ± 3
C/C=N/C#CC(CC)CO → C/C=N/C=C=CCC.C=O: 76 ± 3, 213 ± 3
C=C1[C@@H](C)[C@@]1(P)OC → C=O.CC1=C(P)C1C: 65 ± 2, 238 ± 2
C#CC(N)(N)C(C)NOC → C#CC(N)(N)C(C)N.C=O: -94 ± 3, 302 ± 3
CCCNOCBr → C=O.CCC(N)Br: -104 ± 2, 255 ± 2
C=C(/C=C\O)C(CO)CO → C=O.CC(/C=C\O)=C\CO: 94 ± 2, 192 ± 2
C=CN(CO)NC(C)N → C=C[N-][NH2+]C(C)N.C=O: 194 ± 3, 146 ± 3
COC(=C=C(C)C)CS → C=O.CC(C)C#CCS: 64 ± 3, 218 ± 3
CC#C/C(CO)=C(/C)O → C=O.CC#C/C=C(/C)O: 77 ± 2, 331 ± 2
CC1=CP1CO → C=O.CC1=PC1: 64 ± 2, 143 ± 2